Computed activation energies (gas phase, no zero-point energy; relative to separate molecules; closed-shell steps only; from a machine-learned potential)

{"reactant": "CC1C[O+]1C(C)(C)C", "reactions_kj_mol": [{"product": "CC(C)C[O+]1CC1C", "barrier": 150, "error": 1}, {"product": "CC(C)=[O+]C(C)(C)C", "barrier": 168, "error": 1}]}


{"reactant": "C#CC1(F)CC1.SC1=CCC=N1", "reactions_kj_mol": [{"product": "FC1(C2=C[C@@H]3C[C@H]2C(S)=N3)CC1", "barrier": 70, "error": 4, "type": "[4+2] cycloaddition"}, {"product": "FC1(/C=C/n2cccc2S)CC1", "barrier": 143, "error": 4, "type": "addition"}, {"product": "C=C(n1cccc1S)C1(F)CC1", "barrier": 146, "error": 4, "type": "addition"}, {"product": "C#C[C@@]1(F)C[C@@H]1[C@H]1CCC(S)=N1", "barrier": 208, "error": 4, "type": "addition"}]}


{"reactant": "CCC=C=NCC(C)C(=O)O", "reactions_kj_mol": [{"product": "CC/C=C1\\NCC(C)C(=O)O1", "barrier": 168, "error": 3}, {"product": "CCC=C=NCCC.O=C=O", "barrier": 315, "error": 3, "type": "loss of carbon dioxide"}, {"product": "CC/C=C1\\N=CC(C)C1(O)O", "barrier": 339, "error": 3}, {"product": "CCC=C=NCC(C)O.[C-]#[O+]", "barrier": 455, "error": 3, "type": "loss of carbon monoxide"}]}


{"reactant": "C[C@@H]1CC(=O)[C@@H](F)C[C@H]1C", "reactions_kj_mol": [{"product": "C[C@@H]1C=CC(=O)C[C@H]1C.F", "barrier": 258, "error": 3, "type": "loss of hydrogen fluoride"}, {"product": "C=C[C@H](C)C[C@H](F)C(=C)O", "barrier": 258, "error": 3}, {"product": "C=C(O)C(F)C/C(C)=C/C", "barrier": 309, "error": 3}]}


{"reactant": "NC[C@@]12N[C@@H]1O2", "reactions_kj_mol": [{"product": "N=C(C=O)CN", "barrier": 16, "error": 2}, {"product": "N=CC(=O)CN", "barrier": 21, "error": 2}]}


{"reactant": "C=C1CC1C#N.O=CC1OC1=O", "reactions_kj_mol": [{"product": "N#C[C@@H]1C=C1C[C@@H](O)[C@H]1OC1=O", "barrier": 145, "error": 4, "type": "addition"}, {"product": "N#CC1=C(C[C@@H](O)[C@@H]2OC2=O)C1", "barrier": 152, "error": 4, "type": "addition"}, {"product": "N#C[C@@H]1C=C1C[C@@]1(O)O[C@@H]1C=O", "barrier": 167, "error": 4, "type": "addition"}, {"product": "N#CC1=C(C[C@@]2(O)O[C@@H]2C=O)C1", "barrier": 185, "error": 4, "type": "addition"}]}


{"reactant": "CC(C)/C(Br)=C\\ON=C=C=S", "reactions_kj_mol": [{"product": "CC(C)/C(Br)=C\\[O-].N#CC#[S+]", "barrier": 36, "error": 9, "type": "dissociation"}]}


{"reactant": "CC/C(=C\\N=C(C)C)NN", "reactions_kj_mol": [{"product": "CCC1(NN)C=NC1(C)C", "barrier": 188, "error": 3, "type": "ring closure (ring of 4)"}, {"product": "C=C(C)N/C=C(\\CC)NN", "barrier": 282, "error": 3, "type": "[1,3] hydrogen shift"}]}